Ring closure (ring of 6): 6 computed examples (gas phase, no zero-point energy; closed-shell steps only; machine-learned potential)

barrier in kJ/mol
C=C=C=C(CC)N=C | CCC1=NCCC#C1 | 135 ± 3
C=C/N=C\C(=O)OCC | CCOC1=CN=CCO1 | 138 ± 3
C=C/N=C(\C=N)C(=C)N | N=CC1=C(N)CCC=N1 | 187 ± 9
C#C/C(F)=N\C(C)=C(\N)P | CC1=NC(F)=C=CC1(N)P | 128 ± 3
CC(=C=N)/C(Cl)=C(/F)C#N | CC1=C(Cl)C(F)=C=NC1=N | 155 ± 3
C=CC#C/N=C1\C=CCO1 | C1=C=NC2(C=CCO2)CC=1 | 282 ± 3